Reactions found by calculation (gas phase, no zero-point energy; relative to the pair in contact; products in contact; ±0.4 kcal/mol)

CC([O-])=[O:2].O=C[CH2:1]C(=O)O → CC(=O)[OH:2].O=C(O)/[CH:1]=C/[O-] (hydrogen transfer between molecules): broken C1–H3; formed H3–O2; Ea = 3.3 kcal/mol; reaction energy -5.3 kcal/mol

CC(=O)[O-:4].O=[C:2](O)[CH2:1][CH:3]=O → CC(=O)[O:4][CH2:1][CH:3]([O-])[C:2](=O)O (two become one): broken C1–C2; formed C1–O4, C2–C3; Ea = 56.0 kcal/mol; reaction energy +25.0 kcal/mol